Calculated reaction path (electronic energies, gas phase; from a machine-learned potential, ±2 kJ/mol)

c1cc(C2CO2)on1 → O=CCc1ccno1

13
reactant, positions in Å
C 0.020 -1.346 -0.105
C 0.184 -0.104 0.410
O 1.327 -0.031 1.111
N 1.962 -1.273 1.064
C 1.178 -2.033 0.344
C -0.621 1.124 0.333
C -0.903 1.743 -0.966
O -1.890 0.965 -0.287
H -0.804 -1.709 -0.689
H 1.469 -3.055 0.172
H -0.607 1.750 1.218
H -1.108 2.805 -1.013
H -0.493 1.284 -1.856

13
transition state, 214 kJ/mol above the reactant
C 0.469 -1.083 -0.474
C 0.361 -0.036 0.432
O 1.323 -0.192 1.383
N 2.069 -1.322 1.102
C 1.554 -1.834 0.004
C -0.475 1.071 0.516
C -1.497 1.394 -0.509
O -2.724 1.698 -0.019
H -0.154 -1.285 -1.325
H 1.985 -2.736 -0.396
H -0.416 1.703 1.390
H -1.115 2.195 -1.166
H -1.667 0.548 -1.199

13
product, -88 kJ/mol relative to the reactant
C 0.401 -1.007 -0.634
C 0.369 0.036 0.235
O 1.383 -0.069 1.110
N 2.122 -1.215 0.823
C 1.529 -1.756 -0.206
C -0.507 1.225 0.403
C -1.843 1.110 -0.298
O -2.704 1.944 -0.186
H -0.260 -1.220 -1.451
H 1.928 -2.670 -0.613
H -0.693 1.407 1.461
H -0.010 2.120 0.021
H -2.004 0.218 -0.928

Changing bonds at start, saddle and product (Å; atoms numbered as listed): C6–O8 1.42, 2.40, 2.38; C7–H12 1.08, 1.10, 2.12; C6–H12 2.21, 2.12, 1.09


FC(F)c1ccno1 → N=C=CC(=O)C(F)F

11
reactant, positions in Å
C -0.090 0.718 -0.808
C 0.027 -0.147 0.225
O -0.477 -1.347 -0.097
N -0.948 -1.292 -1.405
C -0.714 -0.071 -1.810
C 0.577 -0.017 1.602
F 1.771 -0.650 1.696
F 0.785 1.293 1.868
H 0.212 1.747 -0.844
H -1.004 0.210 -2.808
H -0.086 -0.432 2.359

11
transition state, 247 kJ/mol above the reactant
C -0.011 0.576 -0.737
C -0.080 -0.349 0.351
O -0.631 -1.447 0.284
N -1.262 -1.058 -2.128
C -0.657 -0.054 -1.761
C 0.601 0.041 1.659
F 1.912 -0.287 1.581
F 0.531 1.378 1.858
H 0.444 1.546 -0.739
H -0.948 0.143 -2.893
H 0.154 -0.477 2.503

11
product, -17 kJ/mol relative to the reactant
C 0.073 0.418 -0.654
C -0.082 -0.447 0.508
O -0.655 -1.517 0.525
N -0.746 -0.420 -2.894
C -0.412 0.018 -1.819
C 0.566 0.057 1.797
F 1.908 -0.107 1.704
F 0.335 1.383 1.959
H 0.559 1.377 -0.574
H -1.687 -0.266 -3.236
H 0.195 -0.486 2.662

Changing bonds at start, saddle and product (Å; atoms numbered as listed): O3–N4 1.39, 2.52, 3.59; C5–H10 1.08, 1.18, 1.93; N4–H10 2.06, 1.46, 1.01